Calculated reactions, lowest barriers found (gas phase, electronic energies; reactants and products apart; closed-shell steps only; machine-learned potential)

Start: CP1CC1C#N.SP1COC1
  CP1CC1C(=N)SP1COC1   activation energy 43.0 ± 0.8 kcal/mol   energy change -7.6 ± 0.8 kcal/mol  (addition)

Start: CC[C@@H]1O[C@@H]1C#CF
  C/C=C\OC=C=CF   activation energy 38.8 ± 0.6 kcal/mol   energy change -17.9 ± 0.6 kcal/mol
  CCC1C=C=C(F)O1   activation energy 52.8 ± 0.6 kcal/mol   energy change -12.2 ± 0.6 kcal/mol  ([1,3] shift of a group)
  C/C=C\C(O)C#CF   activation energy 66.3 ± 0.6 kcal/mol   energy change -6.8 ± 0.6 kcal/mol
  FC1=C[C@H]2O[C@H]2CC1   activation energy 67.3 ± 0.6 kcal/mol   energy change -51.2 ± 0.6 kcal/mol

Start: CCCC(C)=C=NC(C)C
  CCC[C@@H](C)C1=N[C@@H](C)C1   activation energy 90.2 ± 0.7 kcal/mol   energy change -4.6 ± 0.7 kcal/mol
  C.C=CC(C)=C=NC(C)C   activation energy 98.5 ± 2.1 kcal/mol   energy change 16.5 ± 0.7 kcal/mol  (loss of methane)